Isomers by computed energy, kJ/mol (gas phase, no zero-point energy; best shapes found; ±3 kJ/mol)

isomer,energy
CC/C=C(\F)CNC=O,0
CCC1=C(F)CNC1O,31
CC/C(C=O)=C(\F)CN,52
CC/C=C(\F)C/N=C\O,61
CC[C@]12O[C@H]1NC[C@@H]2F,69

isomer,energy
CC/C(F)=C/N=C\N,0
CCC(F)/C=N\C=N,31
CC[C@]1(F)C=N[C@@H]1N,55

isomer,energy
C=C(C)[C@H]1CC[C@H](Br)C1=O,0
C=C(C)C1=C(O)C(Br)CC1,10
CC1=C2CC[C@H](Br)[C@H]2OC1,30
C=C(C)CCCC(Br)=C=O,111

isomer,energy
CPNC(C)=N,0
CP/N=C(\C)N,4
C[P-]NC(C)=[NH2+],103

isomer,energy
COc1ccc(C2CCCC2=O)cc1,0
COc1ccc(C2CCC=C2O)cc1,46
CCCC(=C=O)c1ccc(OC)cc1,81

isomer,energy
CC[C@H](C)C(=O)[C@@H](C)N,0
C=C[C@](O)(CC)[C@@H](C)N,49
CCC1(O)[C@@H](C)N[C@@H]1C,74

isomer,energy
CC1=C(Cl)CC(C)CO1,0
C=C(C)CC(Cl)C(C)=O,13
C=CCC(C)(Cl)C(C)=O,15
C=C=C(Cl)CC(C)CO,142

isomer,energy
C#CCC(=C=O)ON=C,0
C=NOC1=CC(=C)O[C]1,20
C=NOC#COC1=CC1,284

isomer,energy
CC(C)[C@H](C)[C@]1(C)CS1,0
C/C(CS)=C(\C)C(C)C,12
CC(C)[C@@]1(C)[C@@H](C)[C@H]1S,37

isomer,energy
NC1=N[C@@H]2OC(=S)N[C@@H]2C1=S,0
N[C@]12N=C[C@H](NC(=O)S1)C2=S,46
NC1=[N+]=C[C@@H]2NC(=O)S[C@]12[S-],58
N=CC1NC(=O)SC(=N)C1=S,74
N[C@]12N=C[C@H](N=C(O)S1)C2=S,82
N[C@@]1(S)N=C[C@H](N=C=O)C1=S,87
N=C1OSC2=CC=NC2(N)S1,161